Lowest calculated barriers found (gas phase, no zero-point energy; reactants and products apart; closed-shell steps only; machine-learned potential)

reactant: CCNC(F)(Cl)C[SiH3]
product: CC/N=C(/F)C[SiH3].Cl
reaction energy: +12.3 ± 0.6 kcal/mol
barrier: 19.5 ± 0.6 kcal/mol

reactant: CCNC(F)(Cl)C[SiH3]
product: C=C(Cl)NCC.F[SiH3]
reaction energy: -13.4 ± 0.6 kcal/mol
barrier: 22.5 ± 0.6 kcal/mol

reactant: CCNC(F)(Cl)C[SiH3]
product: CCN.F/C(Cl)=C\[SiH3]
reaction energy: +30.2 ± 0.6 kcal/mol
barrier: 67.7 ± 0.6 kcal/mol


reactant: C=C(N)[C@H]1CN[C@H](Cl)S1
product: C=C(N)C1CN=CS1.Cl
reaction energy: +7.2 ± 0.6 kcal/mol
barrier: 16.7 ± 0.6 kcal/mol

reactant: C=C(N)[C@H]1CN[C@H](Cl)S1
product: C=NC(Cl)S/C=C(\C)N
reaction energy: +15.2 ± 0.6 kcal/mol
barrier: 43.0 ± 0.6 kcal/mol

reactant: C=C(N)[C@H]1CN[C@H](Cl)S1
product: C/C(N)=C\C/N=C\SCl
reaction energy: +13.3 ± 0.6 kcal/mol
barrier: 48.7 ± 0.7 kcal/mol

reactant: C=C(N)[C@H]1CN[C@H](Cl)S1
product: C=C(N)C(S)C/N=C/Cl
reaction energy: +13.0 ± 0.6 kcal/mol
barrier: 49.4 ± 0.6 kcal/mol

reactant: C=C(N)[C@H]1CN[C@H](Cl)S1
product: C/C(N)=C\CNC(=S)Cl
reaction energy: -0.8 ± 0.6 kcal/mol
barrier: 54.5 ± 0.7 kcal/mol

reactant: C=C(N)[C@H]1CN[C@H](Cl)S1
product: C=C(N)C(Cl)CNC=S
reaction energy: -1.5 ± 0.6 kcal/mol
barrier: 61.4 ± 0.7 kcal/mol

reactant: C=C(N)[C@H]1CN[C@H](Cl)S1
product: C=C(N)[C-]1C[NH2+]C(Cl)S1
reaction energy: +73.5 ± 0.6 kcal/mol
barrier: 78.5 ± 0.6 kcal/mol


reactant: C=C(C)C(Cl)/C(O)=C\C
product: CC1=CC(=O)C(C)C1.Cl
reaction energy: -19.2 ± 0.6 kcal/mol
barrier: 40.2 ± 0.8 kcal/mol


reactant: C#CCCN[N+](=O)[O-]
product: C#CCC/N=[N+](\[O-])O
reaction energy: +8.7 ± 0.6 kcal/mol
barrier: 39.7 ± 0.6 kcal/mol

reactant: C#CCCN[N+](=O)[O-]
product: C#CCC=N.O=NO
reaction energy: +3.1 ± 0.6 kcal/mol
barrier: 53.5 ± 0.6 kcal/mol

reactant: C#CCCN[N+](=O)[O-]
product: C#CC=C.N=[N+]([O-])O
reaction energy: +29.6 ± 0.6 kcal/mol
barrier: 58.1 ± 0.6 kcal/mol


reactant: C=C(/C=N/N)C(C)(P)CC
product: CC[C@]1(C)P[C@]1(C)/C=N/N
reaction energy: -5.2 ± 0.7 kcal/mol
barrier: 50.9 ± 2.1 kcal/mol


reactant: N/C=C/C#CC#CCl
product: N=CCC#CC#CCl
reaction energy: +4.6 ± 0.6 kcal/mol
barrier: 64.4 ± 0.6 kcal/mol

reactant: N/C=C/C#CC#CCl
product: N=CC=C=CC#CCl
reaction energy: +4.9 ± 0.6 kcal/mol
barrier: 90.1 ± 0.6 kcal/mol


reactant: F/C=C\Br.ON1COCS1
product: FC(CBr)ON1COCS1
reaction energy: -29.6 ± 0.7 kcal/mol
barrier: 47.0 ± 0.7 kcal/mol

reactant: F/C=C\Br.ON1COCS1
product: FCC(Br)ON1COCS1
reaction energy: -23.4 ± 0.7 kcal/mol
barrier: 52.2 ± 0.7 kcal/mol


reactant: CNC(C)(OC)N(C)C
product: C/N=C(\C)N(C)C.CO
reaction energy: +9.7 ± 0.7 kcal/mol
barrier: 38.7 ± 0.7 kcal/mol

reactant: CNC(C)(OC)N(C)C
product: C/N=C(/C)N(C)C.CO
reaction energy: +14.5 ± 0.7 kcal/mol
barrier: 41.8 ± 0.7 kcal/mol

reactant: CNC(C)(OC)N(C)C
product: C.C/N=C(\OC)N(C)C
reaction energy: +9.5 ± 0.6 kcal/mol
barrier: 78.3 ± 0.7 kcal/mol

reactant: CNC(C)(OC)N(C)C
product: C.C/N=C(/OC)N(C)C
reaction energy: +6.2 ± 0.6 kcal/mol
barrier: 84.1 ± 0.6 kcal/mol